Calculated barriers (gas phase, electronic energies; ±0.6 kcal/mol)

From CCSC(=N)[Si](C)(C)C
  CCS[C]N[Si](C)(C)C   activation energy 30.1 kcal/mol
  C=C.C[Si](C)(C)C(N)=S   activation energy 47.7 kcal/mol
  CCS.C[Si](C)(C)C#N   activation energy 49.7 kcal/mol
  CCNC(=S)[Si](C)(C)C   activation energy 56.8 kcal/mol
  CC=S.C[Si](C)(C)C=N   activation energy 63.7 kcal/mol
  C=C.C[Si](C)(C)C(=N)S   activation energy 74.8 kcal/mol
  C.CCSC1=N[Si]1(C)C   activation energy 81.1 kcal/mol
From C=C(F)OC(C)CN=O
  C/C=C/N=O.CC(=O)F   activation energy 32.8 kcal/mol
  C/C=C\N=O.CC(=O)F   activation energy 33.8 kcal/mol
  C=CCN=O.CC(=O)F   activation energy 37.1 kcal/mol
  C=CC.O=NCC(=O)F   activation energy 49.1 kcal/mol
  C=COC(=C)F.C=NO   activation energy 49.9 kcal/mol
From C#C[C@@H](C)C[C@@H](/C=C/C)OC
  C#CC(C)C/C=C/CC.C=O   activation energy 53.3 kcal/mol
  C#CC(C)C/C=C\CC.C=O   activation energy 54.3 kcal/mol
From CC[C@@](C)(N=N)/N=C\[C@@H](C)[SiH3]
  CC/C(C)=N\CC(C)[SiH3].N#N   activation energy 15.8 kcal/mol
  C/C=C/[N-]C(C)(CC)/N=[NH+]/[SiH3]   activation energy 36.2 kcal/mol
  C/C(N=N)=N\CC(C)[SiH3].C=C   activation energy 61.7 kcal/mol
  C.CC/C(N=N)=N/C=C(\C)[SiH3]   activation energy 90.2 kcal/mol